Lowest calculated barriers found (electronic energies, gas phase; relative to the pair in contact; products in contact; ±0.7 kcal/mol)

reaction, barrier, reaction energy (kcal/mol)
CSC(=O)CC(F)(F)F.[OH-]>>O.[CH2-]SC(=O)CC(F)(F)F  3.0  -3.1
CSC(=O)CC(F)(F)F.[OH-]>>CO.O=C([S-])CC(F)(F)F  45.5  -38.9
CSC(=O)CC(F)F.[Br-]>>C[S-].O=C(Br)CC(F)F  44.9  +38.2
CSC(=O)CC(F)F.[Br-]>>CBr.O=C([S-])CC(F)F  63.4  +15.1
CSC(=O)CC(F)F.[Br-]>>C[S-].FC(F)CBr.[C-]#[O+]  67.5  +48.6
CSC(=O)CC(F)F.[Br-]>>C=C([O-])SC.FC(F)Br  94.3  +66.4